Loss of isocyanic acid, calculated reaction energy and barrier (electronic energies, gas phase; reactants and products apart; closed-shell steps only; machine-learned potential, ±3 kJ/mol)

reaction energy, barrier in kJ/mol
CCCOCC(C)COC#N | C=C(C)COCCC.N=C=O | -32 | 159
N#COC(=C=C=O)C1CC1 | N=C=O.O=C=C=C=C1CC1 | 34 | 138
CC(F)CCCl.N#COC(=N)F | C=C(F)CCCl.N=C=O.N=CF | -18 | 277
NC(=O)CC1C=C1 | CC1C=C1.N=C=O | 66 | 358
C=NC(C)C(N)=O | C/C=N/C.N=C=O | 64 | 273